[R]C(O)(O)COC (loss of water): computed barriers for 5 substituents R (gas phase, no zero-point energy; lowest routes found; machine-learned potential)

R = 4-methylphenyl: COCC(O)(O)c1ccc(C)cc1 → COCC(=O)c1ccc(C)cc1.O

barrier, eV
COCC(O)(O)C(C)(C)C → COCC(=O)C(C)(C)C.O: 1.95 ± 0.02
COCC(O)(O)B(O)O → COCC(=O)B(O)O.O: 2.01 ± 0.03
COCC(O)(O)C(=O)OC → COCC(=O)C(=O)OC.O: 2.03 ± 0.02
COCC(O)(O)c1ccc(C)cc1 → COCC(=O)c1ccc(C)cc1.O: 2.04 ± 0.02
COCC(O)(O)c1ccc(C#N)cc1 → COCC(=O)c1ccc(C#N)cc1.O: 2.09 ± 0.04